Isomers, calculated energies in kJ/mol (electronic energies, gas phase; best shapes found; from a machine-learned potential, ±2 kJ/mol)

| isomer | energy |
|---|---|
| C=CC1=CC(=O)N=N1 | 0 |
| C=C=C1C=C(O)N=N1 | 61 |
| O=C1N=NC2=CCC12 | 123 |
| C=CC1=C=C(O)N=N1 | 268 |

---

| isomer | energy |
|---|---|
| ClC1=NC=CCC1 | 0 |
| [C-]#[N+]C1(Cl)CCC1 | 119 |
| ClC12CCCC1=N2 | 188 |
| Cl[C@H]1CC[C@H]2N=C12 | 197 |
| ClC1=N[C]CCC1 | 227 |